Isomers, calculated energies in kJ/mol (electronic energies, gas phase; best shapes found; machine-learned potential, ±3 kJ/mol)

| isomer | energy |
|---|---|
| CCC(Br)[SiH2]F | 0 |
| FCCC[SiH2]Br | 72 |
| FCCC([SiH3])Br | 221 |
| FCC([SiH3])CBr | 228 |

| isomer | energy |
|---|---|
| CC(=O)CCC(Br)C(C)=O | 0 |
| CC(=O)CC/C(Br)=C/CO | 77 |
| C[C@@]1(O)CC[C@H](Br)[C@]12CO2 | 102 |
| CC(=O)CC[C@H](Br)[C@H]1CO1 | 115 |
| C/C(O)=C/C[C@H](Br)[C@H]1CO1 | 153 |
| C=C(O)CC[C@H](Br)[C@H]1CO1 | 175 |

| isomer | energy |
|---|---|
| OCCC(Br)Cc1ccco1 | 0 |
| Br[C@H]1CCO[C@H]2C=CO[C@@H]2C1 | 52 |
| OCCC(Br)/C=C1/C=CCO1 | 61 |
| C=C=CC(=O)CC(Br)CCO | 113 |
| O/C=C\C=C=CC(Br)CCO | 163 |
| O[C@H]1C[C@H](Br)C[C@H]2C=C[C@H]1O2 | 245 |

| isomer | energy |
|---|---|
| FC(F)CCBr | 0 |
| CCC(F)(F)Br | 1 |
| CC(Br)C(F)F | 1 |
| C[C@H](F)[C@H](F)Br | 31 |